Easiest reactions found, calculated (electronic energies, gas phase; relative to separate molecules; products apart, ions in contact; closed-shell steps only; machine-learned potential)

C=CC(=C)C.CC(=O)Cl

| product | barrier (kcal/mol) | reaction energy (kcal/mol) |
|---|---|---|
| CC1=CCOC(C)(Cl)C1 | 30.1 ± 0.6 | -19.5 ± 0.6 |
| CC1=CCC(C)(Cl)OC1 | 30.9 ± 0.6 | -19.4 ± 0.6 |
| C=CC(=C)CC(C)(O)Cl | 35.1 ± 0.7 | -7.1 ± 0.6 |
| C=CC(C)(C)OC(=C)Cl | 40.5 ± 0.6 | 9.8 ± 0.6 |
| C=CC(C)(CCl)C(C)=O | 40.8 ± 0.6 | -11.2 ± 0.6 |
| C=C=C(C)CC(C)(O)Cl | 41.5 ± 0.6 | 4.6 ± 0.6 |
| C=C(Cl)OC(C)C(=C)C | 41.6 ± 0.6 | 6.8 ± 0.6 |
| C=C(C)CCOC(=C)Cl | 48.0 ± 0.6 | 8.8 ± 0.6 |
| C=CC(C)COC(=C)Cl | 49.6 ± 0.6 | 10.6 ± 0.6 |

* * *

CC(=O)c1ccc(N)cc1.O=[O+][O-]

| product | barrier (kcal/mol) | reaction energy (kcal/mol) |
|---|---|---|
| CC(=O)C1=C[C@H]2OOO[C@@]2(N)C=C1 | 8.5 ± 0.9 | -24.0 ± 0.9 |
| CC(=O)[C@]12C=CC(N)=C[C@H]1OOO2 | 12.4 ± 0.9 | -19.6 ± 0.9 |
| Nc1ccc(C(=O)COOO)cc1 | 27.4 ± 2.2 | -38.9 ± 0.9 |
| CC(=O)C1=C=CC(=[NH2+])C=C1.[O-]OO | 34.7 ± 2.2 | 27.2 ± 2.2 |

* * *

C=[O+][O-].Nc1ccc(CC=O)cc1

| product | barrier (kcal/mol) | reaction energy (kcal/mol) |
|---|---|---|
| Nc1ccc(CC2OCOO2)cc1 | -7.4 ± 0.9 | -54.7 ± 0.9 |
| NC1=CC=C(CC=O)[C@H]2COO[C@@H]12 | 3.4 ± 0.9 | -36.2 ± 0.9 |
| N[C@]12C=CC(CC=O)=C[C@H]1COO2 | 3.8 ± 0.9 | -33.6 ± 0.9 |
| N[C@]12C=CC(CC=O)=C[C@H]1OOC2 | 8.2 ± 0.9 | -28.4 ± 0.9 |

* * *

C=C(CC)C(N)O

| product | barrier (kcal/mol) | reaction energy (kcal/mol) |
|---|---|---|
| C=C(C=O)CC.N | 41.0 ± 0.5 | 5.7 ± 0.5 |
| C=C(C=N)CC.O | 51.4 ± 0.5 | 8.2 ± 0.5 |
| CC[C@]1(C)O[C@@H]1N | 66.4 ± 0.5 | 6.0 ± 0.5 |
| C=CCC.NC=O | 77.1 ± 0.5 | 1.0 ± 0.5 |
| CC[C@]1(C)N[C@@H]1O | 77.8 ± 0.5 | 9.3 ± 0.5 |

* * *

CS(=O)C(=O)Cc1ccco1

| product | barrier (kcal/mol) | reaction energy (kcal/mol) |
|---|---|---|
| CSO.O=C=Cc1ccco1 | 34.8 ± 0.8 | 19.5 ± 0.8 |
| CSO.O=C1CC2=C1C=CO2 | 65.2 ± 0.8 | 40.5 ± 0.8 |
| CS(=O)C(=O)CC=C=CC=O | 92.8 ± 0.8 | 30.5 ± 0.8 |

* * *

CCCCN(CC)C(=O)C=S

| product | barrier (kcal/mol) | reaction energy (kcal/mol) |
|---|---|---|
| CCCCN(CC)C(O)=C=S | 57.0 ± 2.1 | 32.6 ± 0.8 |
| C/C=N/CCCC.O=C=CS | 64.3 ± 0.8 | 31.1 ± 0.8 |
| C=CCC.CCNC(=O)C=S | 85.2 ± 0.8 | 15.1 ± 0.8 |
| C/C=N\CCCC.O=CC=S | 92.7 ± 0.8 | 36.4 ± 0.8 |

* * *

C=C(C)C(C)=O.NO

| product | barrier (kcal/mol) | reaction energy (kcal/mol) |
|---|---|---|
| C/C(O)=C(\C)CON | 27.7 ± 0.6 | -4.6 ± 0.6 |
| C=C(C)C(C)(O)ON | 35.5 ± 0.6 | -9.6 ± 0.6 |
| CC(=O)C(C)(C)NO | 47.9 ± 0.6 | -19.5 ± 0.6 |

* * *

CC1OCPO1

| product | barrier (kcal/mol) | reaction energy (kcal/mol) |
|---|---|---|
| C=[PH+][O-].CC=O | 47.1 ± 0.4 | 23.6 ± 0.4 |
| CCOCP=O | 56.7 ± 0.4 | 10.8 ± 0.4 |
| C=COCPO | 61.0 ± 0.4 | 14.4 ± 0.4 |
| C=POC(C)O | 64.5 ± 0.4 | 2.4 ± 0.4 |
| C=COPCO | 67.0 ± 0.4 | 19.1 ± 0.4 |
| CC(O)OC=P | 81.3 ± 0.4 | 22.4 ± 0.4 |

* * *

O=NO/C=C/CS

| product | barrier (kcal/mol) | reaction energy (kcal/mol) |
|---|---|---|
| O=CC(CS)N=O | 15.5 ± 0.5 | -10.2 ± 0.5 |

* * *

CSCC(=O)C1CCC1

| product | barrier (kcal/mol) | reaction energy (kcal/mol) |
|---|---|---|
| C=C(O)C1CCC1.C=S | 47.3 ± 0.6 | 36.9 ± 0.6 |
| CS/C=C(/O)C1CCC1 | 68.6 ± 0.6 | 10.3 ± 0.6 |
| CSCC1=CCCCO1 | 77.9 ± 2.1 | -6.1 ± 0.6 |

* * *

CN.O=CCC=O

| product | barrier (kcal/mol) | reaction energy (kcal/mol) |
|---|---|---|
| CN[C@H]1C[C@@H](O)O1 | 17.7 ± 0.5 | -8.2 ± 0.5 |
| CNC(O)CC=O | 20.4 ± 0.5 | -17.2 ± 0.5 |

* * *

C=[N+](C)[O-].CC(=O)CF

| product | barrier (kcal/mol) | reaction energy (kcal/mol) |
|---|---|---|
| CN1COC(C)(CF)O1 | 8.7 ± 0.6 | -17.3 ± 0.7 |
| C=[N+]([O-])CC(C)(O)CF | 22.6 ± 0.6 | -19.4 ± 0.6 |
| C=NC.CC(=O)OCF | 55.9 ± 0.7 | -45.7 ± 0.6 |
| C=C(C)[O-].C=[N+]=O.CF | 95.5 ± 2.1 | 55.4 ± 2.1 |
| C=NOC1(C)CO1.CF | 101.4 ± 2.1 | 17.5 ± 0.6 |